Isomers, calculated energies in kcal/mol (gas phase, no zero-point energy; best shapes found; from a machine-learned potential, ±0.6 kcal/mol)

| isomer | energy |
|---|---|
| NC(=S)C1=CCCCC1=O | 0.0 |
| NC(=S)C1=CCCC=C1O | 13.9 |
| N=C(S)C1=CCCCC1=O | 14.8 |
| N/C(S)=C1\C(=O)C[C@@H]2C[C@H]12 | 20.9 |
| N=C1SC12CCCCC2=O | 23.6 |

---

| isomer | energy |
|---|---|
| C[C@@H]1OC=N[C@@]1(C)O | 0.0 |
| CC1=N[C@H](O)O[C@H]1C | 1.6 |
| C=CC(C)(O)NC=O | 2.6 |
| CCO/C=N\C(C)=O | 8.0 |
| CC(=O)C(C)OC=N | 9.2 |
| C=CC(C)(O)/N=C\O | 14.6 |
| [C-]#[N+][C@@](C)(O)[C@H](C)O | 22.2 |